Easiest reactions found, calculated (electronic energies, gas phase; reactants and products apart; closed-shell steps only; machine-learned potential)

Reactions of C/C=C(\C)C(=C=O)/C=C/O

| product | barrier (kcal/mol) | reaction energy (kcal/mol) |
|---|---|---|
| C/C=C(\C)C1=C(O)C1C=O | 56.1 ± 0.4 | 26.7 ± 0.4 |
| CC1=C2C(=O)[C@H]2[C@H](O)[C@H]1C | 71.2 ± 0.5 | 31.4 ± 0.4 |

Reactions of C=C(C)N1C(OC=S)C12CC2

| product | barrier (kcal/mol) | reaction energy (kcal/mol) |
|---|---|---|
| CC(C)=NC(OC=S)C1=CC1 | 46.6 ± 0.8 | 1.8 ± 0.8 |
| C=C(C)N(C=O)C1(C=S)CC1 | 53.7 ± 0.8 | -39.6 ± 0.8 |
| CC(C)=NC(OC=S)=C1CC1 | 56.3 ± 0.8 | -16.4 ± 0.8 |

Reactions of O=C=NN1SCCN(S)C1O

| product | barrier (kcal/mol) | reaction energy (kcal/mol) |
|---|---|---|
| O=C=NNSCCN(S)C=O | 51.0 ± 0.8 | -1.4 ± 0.8 |
| OC1=NN2SCCN(S)C2O1 | 52.2 ± 0.8 | -4.8 ± 0.8 |
| O=C/N=N\C(O)N(S)CC=S | 56.9 ± 0.8 | 28.0 ± 0.8 |
| N#CO.OC1=NSCCN1S | 63.5 ± 2.2 | -4.3 ± 0.8 |

Reactions of NC1(CC=O)OC/C1=C/O

| product | barrier (kcal/mol) | reaction energy (kcal/mol) |
|---|---|---|
| NC(=C\C=O)/C(=C\O)CO | 38.8 ± 0.7 | -18.0 ± 0.7 |
| N=C(CC=O)/C(=C\O)CO | 44.0 ± 0.7 | -14.2 ± 0.7 |
| N/C(CC=O)=C(/C=O)CO | 61.2 ± 0.7 | -21.6 ± 0.7 |
| N[C@]12CCO[C@@]1(C=O)CO2 | 61.4 ± 0.8 | -10.5 ± 0.7 |
| N[C@]1(CC=O)OC[C@@H]1C=O | 66.4 ± 0.7 | -6.8 ± 0.7 |
| N[C@]1(CC=O)OC[C@H]1C=O | 72.0 ± 0.7 | -6.8 ± 0.7 |

Reactions of C=NC(C)(C)C[SiH](C)CC

| product | barrier (kcal/mol) | reaction energy (kcal/mol) |
|---|---|---|
| C=[Si](C)CC.CN=C(C)C | 57.2 ± 0.7 | 37.8 ± 0.7 |
| C=C.C=NC(C)(C)C[SiH2]C | 90.5 ± 0.7 | 34.9 ± 0.7 |
| C[SiH]1CCCNC(C)(C)C1 | 90.9 ± 0.7 | -12.3 ± 0.7 |

Reactions of CC12CC=C1CS2

| product | barrier (kcal/mol) | reaction energy (kcal/mol) |
|---|---|---|
| C=CC1=C(C)SC1 | 24.7 ± 0.5 | -30.9 ± 0.5 |
| C=C1CC=C1CS | 35.1 ± 2.1 | -15.4 ± 0.5 |
| CC1=CC=C1CS | 65.9 ± 0.5 | 16.1 ± 0.5 |

Reactions of CC1(C)OBS1.CCC1=C(Br)OO1

| product | barrier (kcal/mol) | reaction energy (kcal/mol) |
|---|---|---|
| CCC(=O)C1(Br)BOC(C)(C)SO1 | 17.2 ± 0.9 | -84.1 ± 0.9 |

Reactions of COC(=C=S)C(C)=C=S

| product | barrier (kcal/mol) | reaction energy (kcal/mol) |
|---|---|---|
| COC1=C(C)C(=S)C1=S | 11.4 ± 0.6 | -22.8 ± 0.6 |
| C=[O+]c1csc([S-])c1C | 36.5 ± 0.6 | -4.5 ± 2.1 |
| C=O.CC(=C=S)C#CS | 52.2 ± 0.6 | 20.4 ± 0.6 |